Calculated reactions, lowest barriers found (electronic energies, gas phase; closed-shell steps only; ±2 kJ/mol)

Reactant: CCN(CF)OC
Product: CCN(F)COC
Barrier: 289 kJ/mol
Reaction energy: +48 kJ/mol